Computed reactions, easiest found (gas phase, electronic energies; reactants and products apart; machine-learned potential, ±3 kJ/mol)

**CN1ON=C1Cl.CSS/C=C\O**
- CSS[C@@H](C=O)[C@@]1(Cl)NON1C: barrier 153 kJ/mol; energy change -63 kJ/mol  (addition)

**C#CC(=C=CC)ONC#CC**
- C#CC(=O)/C(=C\C)C(C)=C=N: barrier 35 kJ/mol; energy change -348 kJ/mol  ([3,3] sigmatropic shift)
- C#CC(=O)/C(=C/C)C(C)=C=N: barrier 49 kJ/mol; energy change -361 kJ/mol  ([3,3] sigmatropic shift)

**NCOC(=S)CN**
- C=N.NCC(=O)S: barrier 97 kJ/mol; energy change 68 kJ/mol
- NCSC(=O)CN: barrier 123 kJ/mol; energy change -40 kJ/mol  ([1,3] shift of a group)
- NCOC1(S)CN1: barrier 243 kJ/mol; energy change 112 kJ/mol